Easiest reactions found, calculated (electronic energies, gas phase; reactants and products apart; closed-shell steps only)

{
 "reactant": "CC1(CS)NN1.Cl[C@@H]1[C@@H]2CP12",
 "reactions_kcal_mol": [
  {
   "product": "C[C@]1(CS)N[C@H](Cl)[C@@H]2CP2N1",
   "barrier": 71,
   "reaction_energy": -71,
   "error": 2
  }
 ]
}

---

{
 "reactant": "CN1BO[C@@H](Cl)[C@H](F)C1",
 "reactions_kcal_mol": [
  {
   "product": "CN1BOC(Cl)C=C1.F",
   "barrier": 65,
   "reaction_energy": 9,
   "error": 1,
   "type": "loss of hydrogen fluoride"
  },
  {
   "product": "CN1BOC(Cl)=CC1.F",
   "barrier": 72,
   "reaction_energy": 13,
   "error": 1,
   "type": "loss of hydrogen fluoride"
  },
  {
   "product": "C[N+]1=C[C@@H](F)[C@H](Cl)O[BH2-]1",
   "barrier": 73,
   "reaction_energy": 38,
   "error": 1,
   "type": "hydrogen shift"
  },
  {
   "product": "CN1BO[C@@H](Cl)[C@@H]1CF",
   "barrier": 78,
   "reaction_energy": 5,
   "error": 1
  },
  {
   "product": "CN(BO)C/C(F)=C/Cl",
   "barrier": 97,
   "reaction_energy": 15,
   "error": 1
  }
 ]
}

---

{
 "reactant": "C=C(OCF)C(C)CC",
 "reactions_kcal_mol": [
  {
   "product": "C/C=C(/C)OCF.C=C",
   "barrier": 60,
   "reaction_energy": 27,
   "error": 1,
   "type": "loss of ethylene"
  },
  {
   "product": "C/C=C(\\C)OCF.C=C",
   "barrier": 61,
   "reaction_energy": 29,
   "error": 1,
   "type": "loss of ethylene"
  }
 ]
}

---

{
 "reactant": "N[C@@H]1O[C@@](Cl)(Br)ON1CF",
 "reactions_kcal_mol": [
  {
   "product": "N/C=[N+](\\[O-])CF.O=C(Cl)Br",
   "barrier": 13,
   "reaction_energy": 9,
   "error": 1,
   "type": "retro-[3+2] cycloaddition"
  },
  {
   "product": "N=C[NH+](CF)OC([O-])(Cl)Br",
   "barrier": 61,
   "reaction_energy": 35,
   "error": 1
  },
  {
   "product": "N[C@@H](/N=C\\F)O[C@@](O)(Cl)Br",
   "barrier": 64,
   "reaction_energy": -30,
   "error": 1
  },
  {
   "product": "N[C@@H]1O[C@@](Cl)(Br)OCN1F",
   "barrier": 73,
   "reaction_energy": 8,
   "error": 1
  }
 ]
}

---

{
 "reactant": "C[C@@H](ON)[C@@H](N)O",
 "reactions_kcal_mol": [
  {
   "product": "CC(C=O)ON.N",
   "barrier": 43,
   "reaction_energy": 13,
   "error": 1,
   "type": "loss of ammonia"
  },
  {
   "product": "CC(C=N)ON.O",
   "barrier": 56,
   "reaction_energy": 16,
   "error": 1,
   "type": "loss of water"
  },
  {
   "product": "C/C(=C\\N)ON.O",
   "barrier": 64,
   "reaction_energy": 18,
   "error": 1,
   "type": "loss of water"
  },
  {
   "product": "C=CC(N)O.NO",
   "barrier": 66,
   "reaction_energy": 22,
   "error": 1
  }
 ]
}

---

{
 "reactant": "F[C@@H]1O[C@@H]1C1=NNN1",
 "reactions_kcal_mol": [
  {
   "product": "N=NC(=N)[C@H]1O[C@H]1F",
   "barrier": 25,
   "reaction_energy": -21,
   "error": 1,
   "type": "ring opening"
  },
  {
   "product": "N#C[C@H]1O[C@H]1F.N=N",
   "barrier": 38,
   "reaction_energy": -8,
   "error": 2,
   "type": "retro-[2+2] cycloaddition"
  },
  {
   "product": "F[C@@H]1O[C@@H]1C1=[NH+][N-]N1",
   "barrier": 45,
   "reaction_energy": 15,
   "error": 1,
   "type": "[1,2] hydrogen shift"
  },
  {
   "product": "O=C(CF)C1=NNN1",
   "barrier": 69,
   "reaction_energy": -16,
   "error": 2
  },
  {
   "product": "OC(F)/C=C1/N=NN1",
   "barrier": 75,
   "reaction_energy": -16,
   "error": 1
  }
 ]
}